Computed activation energies (gas phase, no zero-point energy; ±2 kJ/mol)

reaction, barrier (kJ/mol)
C=C=C=C(C)SCN>>C=CC#CC.NC=S  168
C=C=C=C(C)SCN>>C=C=CC(C)=S.C=N  169
C=C=C=C(C)SCN>>CC(=S)C#CCCN  223
C=C=C=C(C)SCN>>C=C(C#CC)SCN  262